Computed reactions and their energies (gas phase, electronic energies; reactants and products apart; closed-shell steps only)

O/C=C\Cl.c1ccoc1
  O[C@@H]1[C@H](Cl)[C@@H]2C=C[C@H]1O2   reaction energy -9.6 ± 0.6 kcal/mol  ([4+2] cycloaddition)
  O=C[C@@H](Cl)[C@H]1C=COC1   reaction energy -11.1 ± 0.6 kcal/mol  (addition)
  O=C[C@@H](Cl)[C@@H]1C=COC1   reaction energy -11.6 ± 0.6 kcal/mol  (addition)
  O=C[C@@H](Cl)[C@@H]1CC=CO1   reaction energy -12.5 ± 0.6 kcal/mol  (addition)
  Cl/C=C\OC1CC=CO1   reaction energy -0.7 ± 0.6 kcal/mol  (addition)
  O/C=C(\Cl)C1C=CCO1   reaction energy -6.0 ± 0.6 kcal/mol  (addition)
  O/C(=C\Cl)C1C=CCO1   reaction energy -6.3 ± 0.6 kcal/mol  (addition)


CC(C)(C)/C=C/O.Cl
  CC(C)(C)CC(O)Cl   reaction energy -18.5 ± 0.6 kcal/mol  (addition)
  CC(C)(C)C(Cl)CO   reaction energy -16.8 ± 0.6 kcal/mol  (addition)
  CC(C)(C)/C(Cl)=C/O.[H][H]   reaction energy 14.1 ± 0.6 kcal/mol


C=CC=C.COC(=O)/C=C\O
  COC(=O)[C@@H]1CC=CC[C@@H]1O   reaction energy -33.2 ± 0.4 kcal/mol  ([4+2] cycloaddition)
  C=C[C@@H]1C[C@H](O)C=C(OC)O1   reaction energy 4.5 ± 0.5 kcal/mol  ([4+2] cycloaddition)
  C=CCCC(C=O)C(=O)OC   reaction energy -16.0 ± 0.4 kcal/mol  (addition)
  C=C[C@@H]1COC(OC)=C[C@H]1O   reaction energy 4.4 ± 0.4 kcal/mol  ([4+2] cycloaddition)
  COC1(/C=C\O)CC=CCO1   reaction energy 3.7 ± 0.5 kcal/mol  ([4+2] cycloaddition)
  C=C=CCC(O)CC(=O)OC   reaction energy -1.8 ± 0.4 kcal/mol  (addition)


N#COC(N)=O.S/C=N/C=C\Cl
  N#CO.N=C=O.S/C=N/C=C\Cl   reaction energy 14.9 ± 0.8 kcal/mol  (loss of isocyanic acid)
  NC(=O)OC1=N[C@@H](Cl)C=N[C@@H]1S   reaction energy -34.8 ± 0.8 kcal/mol  ([4+2] cycloaddition)


C#CC/C=C/O.CNC
  C#CCCC(O)N(C)C   reaction energy -24.3 ± 0.6 kcal/mol  (addition)
  C=C(C/C=C/O)N(C)C   reaction energy -38.1 ± 0.6 kcal/mol  (addition)


CC(C)C(F)(F)[C@@H](C)[C@@H](C)F
  C=CC(C)C(F)(F)C(C)C.F   reaction energy 16.4 ± 0.8 kcal/mol  (loss of hydrogen fluoride)
  C/C=C(/C)C(F)(F)C(C)C.F   reaction energy 15.2 ± 0.8 kcal/mol  (loss of hydrogen fluoride)
  CC(C)=C(F)[C@@H](C)[C@@H](C)F.F   reaction energy 20.1 ± 0.8 kcal/mol  (loss of hydrogen fluoride)


CC1[SiH2]CC=N/C1=C\O
  CC1[SiH2]C=CN=C1CO   reaction energy 2.5 ± 0.6 kcal/mol  ([1,5] hydrogen shift)
  C[C@@H]1C(CO)=N[C@H]2C[Si@H]21   reaction energy 27.5 ± 0.6 kcal/mol
  CC1[SiH-]CCN=C1C=[OH+]   reaction energy 43.8 ± 2.1 kcal/mol  (hydrogen shift)


CS(=O)/C=C/O.FB(F)F
  CS(=O)/C=C/OB(F)F.F   reaction energy 5.3 ± 0.7 kcal/mol


O=C(O)N1CCNO1
  O=NCCN=C(O)O   reaction energy -2.9 ± 0.6 kcal/mol
  C1CNON1.O=C=O   reaction energy -2.3 ± 0.6 kcal/mol  (loss of carbon dioxide)


C=CC(=C)OC.O/C=C/CO
  COC1=CC[C@@H](CO)[C@H](O)C1   reaction energy -44.3 ± 0.4 kcal/mol  ([4+2] cycloaddition)
  C/C=C(\COC/C=C/O)OC   reaction energy -8.9 ± 0.4 kcal/mol  (addition)


CC#C/C=C\O.c1c[nH]cn1
  CC=C=CC=O.c1c[nH]cn1   reaction energy -3.3 ± 0.8 kcal/mol
  CC(=C=CCO)n1ccnc1   reaction energy -9.1 ± 0.8 kcal/mol  (addition)


C/C=C\O.CNC
  CCC(O)N(C)C   reaction energy -22.7 ± 0.5 kcal/mol  (addition)
  CC(CO)N(C)C   reaction energy -18.7 ± 0.5 kcal/mol  (addition)
  CNC(O)C(C)C   reaction energy -29.1 ± 0.5 kcal/mol
  CCC(O)CNC   reaction energy -25.3 ± 0.5 kcal/mol  (addition)